Isomers, calculated energies in kJ/mol (electronic energies, gas phase; best shapes found; from a machine-learned potential)

C#CC(=C)[SiH2]C  0
C=C1[Si@@H]2C[C@@]12C  38 ± 2
CC1=C=C[SiH2]C1  82 ± 2
C#CC1(C)C[SiH2]1  83 ± 2
CC1=C=CC[SiH2]1  87 ± 2

---

CC(=O)N1CCPC1  0
C=CN(CP)C(C)=O  77 ± 2
C=CN(CP)C(=C)O  183 ± 2

---

CC(C)[C+]1CCCC1  0
C[CH+]CC1CCCC1  68 ± 1
CC(C)C1C[CH+]CC1  70 ± 1

---

C=C=NC1=NCCC1=C  0
C#C/N=C1/NCCC1=C  28 ± 3
C#CNC1=NCCC1=C  46 ± 3
C#CNC1=C(C)CC=N1  49 ± 3

---

CC[C@@H]1CCN[C@H]1N  0
CCC(C=N)CCN  40 ± 2
CC/C(=C\N)CCN  47 ± 2

---

O=C[C@@H]1CCC[C@H]1Cl  0
O=C[C@@H]1CCC[C@@H]1Cl  5 ± 2
O/C=C1\CCCC1Cl  25 ± 2
O/C=C1\CCC(Cl)C1  26 ± 2
OC(Cl)C1=CCCC1  27 ± 2
C=C(C=O)C(Cl)CC  51 ± 2
C=CC/C(=C/Cl)CO  123 ± 2
C=CC(Cl)C(=C)CO  126 ± 2
O[C][C@@H]1CCC[C@@H]1Cl  218 ± 2

---

NC1=CC(F)NC1(F)F  0
N=C1CC(F)NC1(F)F  1 ± 3
N#CCC(F)NC(F)F  6 ± 3
N=C(F)C(=N)CC(F)F  47 ± 3
C=CNC(F)(F)C(=N)F  82 ± 3
N=CCC(F)N=C(F)F  95 ± 3

---

C=C[C@@]1(O)O[C@@H]1CC  0
CCC1OC(C)=C1O  25 ± 1
C=C=C(O)C(O)CC  30 ± 1

---

C=CC1=[N+]([S-])[C@@H](F)[C@@H]1N  0
C=C=C1[C@@H](N)[C@H](F)N1S  75 ± 3
CC#CN(S)C(F)C=N  80 ± 3

---

CC/C(F)=C1\CC(CC)C1=N  0
C=C(CC)C(N)=C=C(F)CC  54 ± 3
CC/C(C)=C(\N)C1=C(F)C1C  149 ± 3